Easiest reactions found, calculated (electronic energies, gas phase; products apart)

**CC(C)(C)/N=C/N**

| product | barrier (kcal/mol) | reaction energy (kcal/mol) | kind |
|---|---|---|---|
| CC(C)(C)NC=N | 46.0 ± 0.5 | -0.3 ± 0.5 | [1,3] hydrogen shift |
| C=C(C)C.N=CN | 71.6 ± 0.5 | 19.0 ± 0.5 |  |
| N.[C-]#[N+]C(C)(C)C | 86.5 ± 0.5 | 20.5 ± 0.5 | loss of ammonia |
| CC1(C)CN1CN | 91.6 ± 2.1 | 26.6 ± 0.5 |  |


**CC[BH-](COC)n1[nH+]c(C)cc1F**

| product | barrier (kcal/mol) | reaction energy (kcal/mol) | kind |
|---|---|---|---|
| CCBn1nc(C)cc1F.COC | 43.5 ± 0.9 | 4.1 ± 0.9 |  |
| CCN1[BH-](COC)[NH+]=C(C)C=C1F | 77.6 ± 0.9 | -35.1 ± 0.9 |  |